Easiest reactions found, calculated (gas phase, no zero-point energy; relative to the pair in contact; products in contact; ±1.3 kJ/mol)

reaction, barrier, reaction energy (kJ/mol)
N.[C-]#CBr>>[Br-].[C-]#C[NH3+]  198  -82